Computed activation energies (electronic energies, gas phase; relative to separate molecules)

C=C=C.FB(F)F

| product | barrier (kcal/mol) | kind |
|---|---|---|
| C=C(F)CB(F)F | 32 ± 1 |  |
| C=C(CF)B(F)F | 40 ± 1 |  |
| C=CC(F)B(F)F | 48 ± 1 |  |
| C=C=CB(F)F.F | 49 ± 1 |  |
| F/C=C\CB(F)F | 64 ± 1 |  |

C[C@H]1[C@H](O)[C@H]1SC=O

| product | barrier (kcal/mol) | kind |
|---|---|---|
| C/C=C\C(O)OC=S | 49 ± 1 |  |
| C[C@H](C=O)[C@H](O)C=S | 67 ± 1 |  |
| C=CC(CO)SC=O | 68 ± 1 |  |
| CC1C=C1O.OC=S | 74 ± 1 |  |
| CCC(C=O)SC=O | 74 ± 1 |  |
| CC1C=C1SC=O.O | 80 ± 1 | loss of water |
| CC1=CC1SC=O.O | 86 ± 1 | loss of water |

OC(F)CC1CCC1

| product | barrier (kcal/mol) | kind |
|---|---|---|
| F.O=CCC1CCC1 | 45 ± 1 | loss of hydrogen fluoride |
| C=C.C=CCC(O)F | 70 ± 2 | retro-[2+2] cycloaddition |
| CC1CCC1.O=CF | 89 ± 1 |  |
| CC[C@H]1CO[C@H](F)C1 | 95 ± 2 |  |
| CCC/C=C\C(O)F | 101 ± 1 |  |

C=C=C[SiH3].C=COC

| product | barrier (kcal/mol) | kind |
|---|---|---|
| COC(C)CC#C[SiH3] | 34 ± 1 | addition |
| C#C[C@H]([SiH3])[C@H](C)OC | 39 ± 1 | addition |
| C=C(C=[SiH2])C(C)OC | 48 ± 1 | addition |
| C=C1C[SiH2]CC1OC | 61 ± 1 |  |